Calculated reaction energies (gas phase, electronic energies; reactants and products apart; closed-shell steps only; ±0.7 kcal/mol)

Start: C=NN[C@H](CC)C(=O)[C@@H](C)S

| product | reaction energy (kcal/mol) | kind |
|---|---|---|
| CC[C@H]1NNCS[C@H](C)C1=O | -9.1 |  |
| CCC1=C(C(C)S)OCNN1 | 1.3 |  |

Start: BrCCC1=NC1.C=CN1C=C1C

| product | reaction energy (kcal/mol) | kind |
|---|---|---|
| CC1=CN1[C@H]1C[C@H]1C(=N)CCBr | -42.7 |  |

Start: BC[C@H](O)N[C@@](C)(F)N=N

| product | reaction energy (kcal/mol) | kind |
|---|---|---|
| BCC(O)NC(C)=[N+]=[N-].F | 21.6 | loss of hydrogen fluoride |
| BCC(O)/N=C(/C)F.N#N.[H][H] | -21.9 |  |
| BCC(O)NC1(C)N=N1.F | 22.1 | loss of hydrogen fluoride |
| CC(F)(N=N)/N=C/C[BH2-][OH2+] | -11.0 |  |

Start: C=N/C(=N\C)C(=O)F

| product | reaction energy (kcal/mol) | kind |
|---|---|---|
| C=N/C([NH+]=C)=C(/[O-])F | 10.7 | [1,4] hydrogen shift |
| C=N/C(F)=N\C.[C-]#[O+] | 9.1 | loss of carbon monoxide |
| C=N/C([NH+]=C)=C(\[O-])F | 10.1 | [1,2] hydrogen shift |
| CN1C2=NCOC21F | 74.5 |  |
| C=NC(N=C)=C(O)F | 17.4 | [1,5] hydrogen shift |